Computed reactant, transition state and product (gas phase, electronic energies; ±0.6 kcal/mol)

CC(C)(C)C(F)C#[O+] → C[C+](C)C(C)C(=O)F

Start (Å)
C 0.0 -1.0 0.9
C -0.6 -0.4 2.1
O -1.1 0.1 3.0
F -0.8 -2.0 0.6
H 1.0 -1.3 1.2
C 1.0 1.2 0.3
C 0.1 0.1 -0.2
C 0.7 -0.6 -1.4
C -1.3 0.6 -0.6
H 1.0 2.0 -0.5
H 0.5 1.7 1.2
H 2.0 0.9 0.5
H 1.7 -1.0 -1.2
H 0.1 -1.4 -1.8
H 0.8 0.1 -2.2
H -1.3 1.3 -1.4
H -2.0 -0.2 -0.9
H -1.8 1.1 0.3

Saddle point (Å), 31.3 kcal/mol above the start
C 0.2 -0.7 0.9
C -0.8 -0.7 2.0
O -1.4 -0.3 2.9
F -1.1 -1.9 1.2
H 1.1 -1.3 1.1
C 1.1 1.2 0.3
C 0.1 0.1 -0.3
C 0.7 -0.6 -1.5
C -1.3 0.6 -0.6
H 1.1 1.9 -0.6
H 0.7 1.7 1.1
H 2.1 0.9 0.5
H 1.7 -1.0 -1.2
H 0.1 -1.4 -1.8
H 0.8 0.1 -2.3
H -1.2 1.4 -1.4
H -2.0 -0.1 -0.8
H -1.7 1.2 0.3

Product (Å), -7.4 kcal/mol from the start
C 0.3 -0.3 0.8
C -0.9 -0.4 1.7
O -1.2 0.4 2.6
F -1.7 -1.4 1.4
H 0.9 -1.2 1.0
C 1.1 1.0 1.1
C -0.0 -0.1 -0.6
C 0.9 -0.6 -1.6
C -1.3 0.5 -1.0
H 0.5 1.9 0.9
H 1.3 1.0 2.2
H 2.0 1.0 0.5
H 1.9 -0.9 -1.2
H 0.4 -1.6 -1.9
H 0.9 -0.0 -2.5
H -1.2 1.0 -2.0
H -2.0 -0.3 -1.1
H -1.7 1.2 -0.3

Bond lengths, start to saddle to product (Å; atoms in order): C1–F4 1.35, 1.78, 2.33; C6–C7 1.53, 1.58, 2.36; C1–C6 2.47, 2.24, 1.56; C2–F4 2.27, 1.56, 1.34


CCCC(C)(Cl)CS → CCC/C(C)=C/S.Cl (loss of hydrogen chloride)

Start (Å)
C 2.4 0.5 1.6
C 1.5 0.5 0.4
C 0.2 -0.3 0.7
C -0.7 -0.5 -0.5
C -1.9 -1.3 -0.1
Cl 0.1 -1.4 -1.8
C -1.1 0.8 -1.1
S -2.4 0.8 -2.4
H 1.9 0.9 2.5
H 3.3 1.1 1.4
H 2.7 -0.5 1.8
H 2.0 0.2 -0.5
H 1.2 1.6 0.2
H 0.5 -1.3 1.0
H -0.4 0.1 1.5
H -2.6 -1.5 -0.9
H -2.5 -0.8 0.7
H -1.6 -2.3 0.4
H -1.6 1.5 -0.3
H -0.3 1.4 -1.5
H -1.7 0.1 -3.3

Saddle point (Å), 50.4 kcal/mol above the start
C 2.2 0.6 1.9
C 1.3 0.7 0.7
C 0.1 -0.3 0.8
C -0.9 -0.3 -0.3
C -1.8 -1.5 -0.3
Cl 0.8 -1.4 -2.1
C -1.0 0.7 -1.2
S -2.5 0.9 -2.2
H 1.7 0.9 2.8
H 3.0 1.3 1.8
H 2.6 -0.4 2.0
H 1.8 0.4 -0.2
H 0.9 1.7 0.6
H 0.4 -1.3 1.0
H -0.5 0.0 1.7
H -2.1 -1.7 -1.3
H -2.7 -1.2 0.2
H -1.4 -2.3 0.2
H -0.5 1.7 -0.9
H -0.2 0.1 -1.9
H -2.0 0.8 -3.4

Product (Å), 13.7 kcal/mol from the start
C 2.2 0.7 1.8
C 1.1 0.8 0.7
C 0.0 -0.2 0.8
C -1.0 -0.2 -0.2
C -2.1 -1.3 -0.1
Cl 1.2 -1.9 -2.3
C -1.0 0.7 -1.2
S -2.3 0.7 -2.5
H 1.7 0.8 2.8
H 2.9 1.5 1.7
H 2.6 -0.3 1.8
H 1.6 0.7 -0.3
H 0.7 1.8 0.7
H 0.5 -1.2 0.8
H -0.5 -0.1 1.8
H -2.6 -1.4 -1.0
H -2.8 -1.0 0.7
H -1.6 -2.2 0.2
H -0.3 1.4 -1.3
H 0.3 -1.1 -1.9
H -1.6 1.4 -3.3

Bond lengths, start to saddle to product (Å; atoms in order): C4–Cl6 1.82, 2.73, 3.49; C7–H20 1.09, 1.19, 2.30; Cl6–H20 2.85, 1.90, 1.29